Loss of ammonia, calculated barrier and reaction energy (gas phase, no zero-point energy; products apart; closed-shell steps only; ±0.5 kcal/mol)

(barrier, reaction energy; kcal/mol)
N=C(CO)C(=S)CON>>N.N=C(CO)C(=S)C=O  52.0  -28.8
N=C1CC(N)PO1>>N.N=c1cc[pH]o1  60.3  11.0
CC(N)(N)C(F)C=O>>CC(=N)C(F)C=O.N  59.7  14.6
CC(N)(N)C(F)C=O>>C/C(N)=C(\F)C=O.N  64.0  14.3
CCN(N)CSC>>C/C=N\CSC.N  80.2  -8.4
CC(N)(O)CCN>>CC(=O)CCN.N  37.7  6.3